Loss of acetone, calculated barrier (gas phase, no zero-point energy; closed-shell steps only; machine-learned potential, ±0.6 kcal/mol)

barrier in kcal/mol
BOC1(C)CO1 | B=O.CC(C)=O | 48.6
C=C(C)COC(C)(C)NO | C=C(C)CNO.CC(C)=O | 68.8
C=C(C)/C(=C/F)C(C)(C)O | C=C(C)/C=C/F.CC(C)=O | 80.2
CC(C)OCN=C=O | C=NC=O.CC(C)=O | 53.9
CBOC(C)=O | B=O.CC(C)=O | 67.0
CC(=C=CN)OC(C)(C)Cl | CC#CC(N)Cl.CC(C)=O | 30.9
C=C=C(N)OC(C)(C)O | C=CC(N)=O.CC(C)=O | 15.5
C=C(C)/C(=C/F)C(C)(C)O | CC(C)=C=CF.CC(C)=O | 52.5
C=C=C(N)OC(C)(C)O | C=C=C(N)O.CC(C)=O | 42.1